[4+2] cycloaddition, calculated (gas phase, electronic energies; relative to the pair in contact; ±0.04 eV)

reaction energy, barrier in eV
- C=[NH2+].Cc1ccc(/C=C\O)cc1 → CC1=C[C@H]2C[NH2+][C@@H]1C=C2/C=C\O: 0.16, 0.64
- C=[NH2+].Cc1ccc(/C=C\O)cc1 → CC1=C[C@H]2[NH2+]C[C@@H]1C=C2/C=C\O: 0.07, 0.75
- C=[NH2+].Cc1ccc(/C=C\O)cc1 → C[C@@]12C=C[C@@](/C=C\O)(C=C1)C[NH2+]2: 0.37, 0.86
- C=[NH2+].COc1ccc(/C=C\O)cc1 → COC1=C[C@H]2C[NH2+][C@@H]1C=C2/C=C\O: 0.21, 0.92